Calculated start, saddle point and product (gas phase, electronic energies; from a machine-learned potential, ±5 kJ/mol)

F/C=N\OF → [O-]/[N+](F)=C\F ([1,2] shift of a group)

6
reactant, positions in Å
F 0.094 -0.793 -1.161
C -0.659 -0.001 -0.422
N -0.323 0.565 0.656
O 0.803 0.514 1.289
F 1.844 -0.360 0.604
H -1.656 0.164 -0.797

6
transition state, 117 kJ/mol above the reactant
F 0.184 1.746 -0.878
C -0.260 0.519 -0.633
N 0.171 -0.128 0.358
O 0.892 -0.147 1.306
F -0.010 -2.043 1.405
H -0.990 0.106 -1.304

6
product, -104 kJ/mol relative to the reactant
F 0.246 1.589 -0.687
C -0.213 0.376 -0.475
N 0.251 -0.258 0.549
O 1.042 -0.023 1.416
F -0.397 -1.578 0.586
H -0.941 -0.054 -1.134

Bond lengths, start to saddle to product (Å; atoms in order): O4-F5 1.52, 2.10, 2.28; N3-F5 2.36, 2.19, 1.47